Easiest reactions found, calculated (gas phase, no zero-point energy; relative to separate molecules; machine-learned potential)

reaction, barrier, reaction energy (kcal/mol)
O=C=CC(=S)C1CC1>>O=C1C=C2SC2CC1  34.3 ± 0.6  -6.8 ± 0.6
O=C=CC(=S)C1CC1>>O=C=C=C(S)C1CC1  42.8 ± 0.6  18.0 ± 0.6
O=C=CC(=S)C1CC1>>O=C/C=C1/SC12CC2  54.4 ± 0.6  20.1 ± 0.6
O=C=CC(=S)C1CC1>>O=C1[C@@H]2CC[C@H]1C2=S  64.8 ± 2.1  0.7 ± 0.6
O=C=CC(=S)C1CC1>>O=C1CC(=S)[C@H]2C[C@@H]12  69.5 ± 0.6  -15.9 ± 0.6
CPC1(C)CS1.O=C=C=C(O)Br>>CP(/C(C=O)=C(\O)Br)C1(C)CS1  45.1 ± 0.8  -38.6 ± 0.8